Calculated reactions (electronic energies, gas phase; relative to separate molecules; machine-learned potential)

COc1ccc(CC(=O)SC)cc1.S
→ COc1ccc(CC(=O)S)cc1.CS: barrier 161 ± 4 kJ/mol
→ COC1=CC=C(CC(=O)SC)CC1S: barrier 241 ± 4 kJ/mol
→ CO[C@@H]1C=CC(CC(=O)SC)=C[C@H]1S: barrier 279 ± 9 kJ/mol